Isomers, calculated energies in kcal/mol (gas phase, no zero-point energy; best shapes found; from a machine-learned potential)

C#C/C(=N\C(=C)C)SN(C)C < C#CC1(SN(C)C)CC(C)=N1 < CC1=NC(SN(C)C)=C=CC1 < C=C=NC(=C=CC)SN(C)C
0.0, 6.6 ± 0.8, 7.2 ± 0.8, 11.8 ± 0.8

CC/C(C)=C\N(S)C=S < CC/C=C/CN(S)C=S < CC[C@@H]1C[C@H]1N(S)C=S < CC[C@@H]1C[C@H]1[N+](=S)C[S-]
0.0, 2.0 ± 0.6, 8.4 ± 0.6, 46.7 ± 2.1

CO/C(=C/Cl)N(C)C < CO/C=C(/Cl)N(C)C < CC([O-])C(Cl)=[N+](C)C < [CH2-]/[N+](C)=C(/Cl)COC
0.0, 4.2 ± 0.6, 23.3 ± 0.6, 29.7 ± 0.6

C=CC#C/C(F)=C\CC < C=CC=C=C(F)C1CC1 < CCC1CC=C=C=C1F < CCCC(F)=C=C1C=C1
0.0, 9.8 ± 0.6, 33.7 ± 0.6, 40.3 ± 0.6

C=C(C)C([O-])CC(=C)C1CC1 < C=C(C)C(O)[CH-]C(=C)C1CC1 < C=C([CH2-])C(O)CC(=C)C1CC1 < C=C(C)C1C[C-](C2CC2)CO1 < C=C(C)[C@@H]1CC(=C)[C@H](C[CH2-])O1 < C=C(C)[C@@H]1CC(=C)[C@@H](C[CH2-])O1 < C=[C-]CC(OC1CC1)C(=C)C < C=[C-]C(CC(=C)C1CC1)OC
0.0, 9.7 ± 0.4, 13.3 ± 0.4, 24.1 ± 0.5, 25.9 ± 2.0, 26.2 ± 2.1, 43.8 ± 0.5, 45.3 ± 0.5

C=C(CN)CC([O-])F < C=C([CH-]C(O)F)CN < C=C([CH-]N)CC(O)F < NC[C-]1COC(F)C1 < C=C(CN)C[C-](O)F
0.0, 20.5 ± 0.6, 22.0 ± 0.6, 36.5 ± 0.6, 43.1 ± 0.6

ClCCCc1ccccc1 < ClCCC=C1C=CCC=C1 < ClCC1CC12C=CCC=C2
0.0, 28.1 ± 0.7, 40.8 ± 0.7

C=C(CC[O-])COC < C=C([CH-]OC)CCO < C=C([CH-]CO)COC < [CH-]=C(CCO)COC < COC[C-]1CCOC1 < C=C(C[CH-]O)COC
0.0, 4.1 ± 0.3, 4.8 ± 0.3, 13.3 ± 0.3, 16.0 ± 0.3, 36.2 ± 0.3

C=C1C(=C)C(C)(C)C1C < CC=C=CCC=C(C)C < C#CC(C)C(C)(C)C=C < CC1=C=CC(C)C1(C)C
0.0, 9.7 ± 0.4, 13.2 ± 0.4, 38.1 ± 2.0

N#C[C-]1CCOC1 < C=C(C#N)[CH-]CO < C=C(C#N)CC[O-] < [CH-]=C(C#N)CCO < C=C(C#N)C[CH-]O
0.0, 1.0 ± 0.5, 2.9 ± 0.5, 8.7 ± 0.5, 36.3 ± 0.5